Easiest reactions found, calculated (electronic energies, gas phase; reactants and products apart; closed-shell steps only; machine-learned potential)

From C/C=C(/CN)C(C)(C)O
1. C=CC(CN)=C(C)C.O; barrier 262 ± 3 kJ/mol   reaction energy 48 ± 3 kJ/mol  (loss of water)
2. C=C(C)/C(=C\C)CN.O; barrier 283 ± 3 kJ/mol   reaction energy 48 ± 3 kJ/mol  (loss of water)
3. CCC1(C(C)(C)O)CN1; barrier 303 ± 3 kJ/mol   reaction energy 22 ± 3 kJ/mol
4. C/C=C/C(C)(C)O.C=N; barrier 344 ± 9 kJ/mol   reaction energy 82 ± 3 kJ/mol
5. C/C=C/CN.CC(C)=O; barrier 347 ± 3 kJ/mol   reaction energy 33 ± 3 kJ/mol  (loss of acetone)
6. C.C/C=C(/CN)C(C)=O; barrier 368 ± 3 kJ/mol   reaction energy 17 ± 3 kJ/mol  (loss of methane)
7. C/C=C\C(C)(C)O.C=N; barrier 434 ± 3 kJ/mol   reaction energy 93 ± 3 kJ/mol
From BrC1C=NC1.O=C=C1CNN2ON12
1. O=C[C@]1([C@H]2N=C[C@@H]2Br)CNN2ON21; barrier 167 ± 4 kJ/mol   reaction energy -132 ± 4 kJ/mol  (addition)
From CC(S)=C=C(C)CC=O
1. CC(=S)/C=C(\C)CC=O; barrier 180 ± 3 kJ/mol   reaction energy -62 ± 3 kJ/mol  ([1,3] hydrogen shift)
2. CC(=S)/C=C(/C)CC=O; barrier 181 ± 3 kJ/mol   reaction energy -72 ± 3 kJ/mol  ([1,3] hydrogen shift)
3. CC1=C=C(C)SC(O)C1; barrier 201 ± 3 kJ/mol   reaction energy 27 ± 3 kJ/mol
4. C=COC(C)(S)C#CC; barrier 201 ± 3 kJ/mol   reaction energy 78 ± 3 kJ/mol  ([3,3] sigmatropic shift)
5. CC1=C(C(C)CC=O)S1; barrier 244 ± 3 kJ/mol   reaction energy 47 ± 3 kJ/mol
6. CC(=S)C1=C(C)CCO1; barrier 260 ± 3 kJ/mol   reaction energy -81 ± 3 kJ/mol
7. CC(S)=C=C(C)/C=C/O; barrier 281 ± 3 kJ/mol   reaction energy 17 ± 3 kJ/mol  ([1,3] hydrogen shift)
8. C=C1CCO/C1=C(/C)S; barrier 319 ± 9 kJ/mol   reaction energy -64 ± 3 kJ/mol